Calculated reactions (electronic energies, gas phase; products apart, ions in contact; closed-shell steps only)

C=C(S)/C(C(C)=[NH:1])=C(\Br)[OH:2] → C=C(S)/C(C(Br)=[O:2])=C(\C)[NH2:1] ([1,5] hydrogen shift): broken O2-H3; formed N1-H3; Ea = 2 ± 3 kJ/mol   ΔE = -57 ± 3 kJ/mol

---

C1CO[C@H]2CC[CH2:3][C@:2]2([SH:1])C1 → C1COC2CC[CH:3]=[C:2]2C1.[SH2:1] (loss of hydrogen sulfide): broken S1-C2, C3-H4; formed S1-H4; Ea = 271 ± 3 kJ/mol   ΔE = 76 ± 3 kJ/mol

C1CO[C@H:3]2CCC[C@:2]2([SH:1])C1 → C1CO[C@:3]2([SH:1])CCC[C@H:2]2C1 (rearrangement): broken S1-C2, C3-H4; formed S1-C3, C2-H4; Ea = 295 ± 3 kJ/mol   ΔE = -1 ± 3 kJ/mol

C1CO[C@H:3]2CCC[C@:2]2([SH:1])C1 → C1CO[CH2:3]CCC[C:2](=[S:1])C1 (rearrangement): broken S1-H4, C2-C3; formed C3-H4; Ea = 308 ± 3 kJ/mol   ΔE = 73 ± 3 kJ/mol

C1C[C@@H]2OCC[CH2:3][C@@:2]2([SH:1])C1 → C1CC(OCC[CH3:3])[C:2](=[S:1])C1 (rearrangement): broken S1-H4, C2-C3; formed C3-H4; Ea = 343 ± 3 kJ/mol   ΔE = 65 ± 3 kJ/mol

C1C[C@@H]2OCC[CH2:3][C@@:2]2([SH:1])C1 → C1C[C@@H]2OCC[C@H:3]([SH:1])[C@@H:2]2C1 (rearrangement): broken S1-C2, C3-H4; formed S1-C3, C2-H4; Ea = 365 ± 3 kJ/mol   ΔE = -3 ± 3 kJ/mol

S[C@]12CCC[C@@H]1[O:3][CH2:2][CH2:1]C2 → S[C@]1(C[CH:1]=[CH2:2])CCC[C@@H]1[OH:3] (rearrangement): broken C1-H4, C2-O3; formed O3-H4; Ea = 378 ± 3 kJ/mol   ΔE = 43 ± 3 kJ/mol

---

NOC1C(=O)CC[C:2](=[NH:1])[O:3]1 → NOC(C(=O)CC[C:2]#[N:1])[OH:3] (rearrangement): broken N1-H4, C2-O3; formed O3-H4; Ea = 245 ± 3 kJ/mol   ΔE = -10 ± 3 kJ/mol

N=C1CCC(=O)[CH:1]([O:2][NH2:3])O1 → N=C1CCC(=O)[C:1](=[O:2])O1.[NH3:3] (loss of ammonia): broken C1-H4, O2-N3; formed N3-H4; Ea = 253 ± 3 kJ/mol   ΔE = -164 ± 3 kJ/mol

N=C1C[CH2:1]C(=[O:2])C(ON)O1 → N=C1C[CH:1]=C([OH:2])C(ON)O1 ([1,3] hydrogen shift): broken C1-H3; formed O2-H3; Ea = 311 ± 3 kJ/mol   ΔE = 26 ± 3 kJ/mol

N=[C:1]1CCC(=O)[CH:2](ON)[O:3]1 → N=[CH:1]CCC(=O)[C:2](ON)=[O:3] (rearrangement): broken C1-O3, C2-H4; formed C1-H4; Ea = 323 ± 3 kJ/mol   ΔE = -12 ± 3 kJ/mol

N=[C:1]1OC(O[NH2:3])C(=O)C[CH2:2]1 → N=[C:1]1OC(C(=O)C[CH3:2])O[NH:3]1 (rearrangement): broken C1-C2, N3-H4; formed C1-N3, C2-H4; Ea = 359 ± 3 kJ/mol   ΔE = -2 ± 3 kJ/mol

NOC1O[C:2](=[NH:1])[CH2:3]CC1=O → NOC(O[C:2]#[N:1])C(=O)C[CH3:3] (rearrangement): broken N1-H4, C2-C3; formed C3-H4; Ea = 435 ± 3 kJ/mol   ΔE = 80 ± 3 kJ/mol

---

C[CH:1]([O-])[CH2:2]C(=O)O → C[CH:1]=O.[O-]C(O)=[CH2:2] (dissociation): broken C1-C2; Ea = 27 ± 1 kJ/mol   ΔE = 8 ± 1 kJ/mol

CC(C[C:2](=O)O)[O-:1] → C[C@@H]1C[C@:2]([O-])(O)[O:1]1 (ring closure (ring of 4)): formed O1-C2; Ea = 32 ± 1 kJ/mol   ΔE = 26 ± 1 kJ/mol

CC([O-:1])[CH2:2]C(=O)O → CC([OH:1])/[CH:2]=C(\[O-])O ([1,3] hydrogen shift): broken C2-H3; formed O1-H3; Ea = 104 ± 1 kJ/mol   ΔE = -38 ± 1 kJ/mol

CC([O-:1])[CH2:2]C(=O)O → CC([OH:1])/[CH:2]=C(/[O-])O ([1,3] hydrogen shift): broken C2-H3; formed O1-H3; Ea = 115 ± 1 kJ/mol   ΔE = -30 ± 1 kJ/mol